Easiest reactions found, calculated (gas phase, electronic energies; reactants and products apart)

# C=NC(=C)CO.S=C1CCP1

| product | barrier (eV) | reaction energy (eV) | kind |
|---|---|---|---|
| C=N/C(=C\O)CSC1CCP1 | 0.83 ± 0.03 | -1.27 ± 0.03 | addition |
| C=C(CO)N(C)SC1=CCP1 | 1.52 ± 0.03 | -0.52 ± 0.03 | addition |
| C=NC(=C)COPCCC=S | 2.37 ± 0.04 | -1.01 ± 0.03 |  |

---

# CCC/C(C)=C(/Br)CCl

| product | barrier (eV) | reaction energy (eV) | kind |
|---|---|---|---|
| C=C(Br)/C(C)=C/CC.Cl | 1.98 ± 0.03 | 0.67 ± 0.03 | loss of hydrogen chloride |
| C=C(Br)C(=C)CCC.Cl | 2.36 ± 0.03 | 0.73 ± 0.03 | loss of hydrogen chloride |
| C=C.C=C(C)C(Br)CCl | 2.62 ± 0.03 | 1.06 ± 0.03 | loss of ethylene |
| Br.CCCC(C)=C=CCl | 2.83 ± 0.03 | 1.37 ± 0.03 | loss of hydrogen bromide |
| C=C(C)/C(Br)=C/Cl.CC | 3.36 ± 0.09 | 1.01 ± 0.03 | loss of ethane |

---

# COC(S)(/C=N\O)CCl

| product | barrier (eV) | reaction energy (eV) | kind |
|---|---|---|---|
| CO.O/N=C\C(=S)CCl | 1.63 ± 0.03 | 0.60 ± 0.03 | loss of methanol |
| CO.O=N/C=C(\S)CCl | 1.86 ± 0.03 | 1.08 ± 0.03 | loss of methanol |
| CO/C(=C/N=O)CCl.S | 2.20 ± 0.03 | 1.01 ± 0.03 | loss of hydrogen sulfide |
| C=O.ON/C=C(\S)CCl | 2.62 ± 0.03 | 0.71 ± 0.03 | loss of formaldehyde |
| CO.O/N=C\C(S)=C\Cl | 2.92 ± 0.03 | 0.57 ± 0.03 | loss of methanol |
| COC(S)(CCl)CN=O | 3.54 ± 0.03 | 0.58 ± 0.03 | [1,3] hydrogen shift |

---

# CC1=NS[C@](C)(Cl)P[C@H]1O

| product | barrier (eV) | reaction energy (eV) | kind |
|---|---|---|---|
| CC1=NSC(C)=PC1O.Cl | 1.40 ± 0.03 | 0.23 ± 0.03 | loss of hydrogen chloride |
| C=C1PC(O)C(C)=NS1.Cl | 1.41 ± 0.03 | 0.64 ± 0.03 | loss of hydrogen chloride |
| C/C(=C\O)N=S.CC(=P)Cl | 2.25 ± 0.09 | 2.09 ± 0.09 | retro-[4+2] cycloaddition |
| C[C@@]1(Cl)P[C@H]2O[C@@]2(C)NS1 | 3.00 ± 0.03 | 0.52 ± 0.03 |  |
| C=C(Cl)P[C@@H](O)[C@H](C)N=S | 3.15 ± 0.03 | 1.71 ± 0.09 |  |

---

# C#CC.NCN=C=O

| product | barrier (eV) | reaction energy (eV) | kind |
|---|---|---|---|
| C/C=C/C(=O)/N=C\N | 1.50 ± 0.03 | -1.87 ± 0.02 | addition |
| C=C(C)C(=O)/N=C\N | 1.57 ± 0.03 | -1.86 ± 0.02 | addition |
| C=C=CO/C=N\CN | 3.16 ± 0.02 | 0.76 ± 0.02 | addition |
| C#CCC(=O)NCN | 3.19 ± 0.02 | -0.79 ± 0.02 | addition |

---

# C=C/C=C(\C)O.S=C/N=C1\CN1

| product | barrier (eV) | reaction energy (eV) | kind |
|---|---|---|---|
| C=C[C@H](C(C)=O)[C@@]1(NC=S)CN1 | 0.57 ± 0.04 | -1.93 ± 0.04 | addition |
| C/C(O)=C\C(C)N(C=S)C1=NC1 | 0.90 ± 0.04 | -1.34 ± 0.04 | addition |